Computed barriers for different R in [R]C(=C)C1CC1 (gas phase, no zero-point energy; closed-shell steps only; lowest routes found; machine-learned potential)

R = methoxy: C=C(OC)C1CC1 → C=C/C=C(\C)OC

barrier, reaction energy (kJ/mol)
- chloro  261 ± 9  -46 ± 2
- carbamoyl  259 ± 9  -44 ± 2
- fluoro  272 ± 9  -41 ± 2
- methoxy  264 ± 8  -45 ± 1
- mercapto  257 ± 9  -43 ± 2
- ethynyl  256 ± 8  -49 ± 1
- propargyl  258 ± 8  -44 ± 1
- acetamido  282 ± 9  -41 ± 3
- hydroxymethyl  258 ± 8  -47 ± 1
- formyl  268 ± 1  -40 ± 1
- H  257 ± 8  -41 ± 1
- 2-furyl  257 ± 9  -48 ± 2
- chloromethyl  258 ± 9  -46 ± 2
- 2-hydroxyethyl  283 ± 8  -36 ± 1
- isopropenyl  256 ± 8  -46 ± 1
- vinyl  258 ± 8  -49 ± 1
- acetyl  256 ± 8  -51 ± 1